Isomers by computed energy, kJ/mol (gas phase, electronic energies; best shapes found; from a machine-learned potential, ±2 kJ/mol)

isomer,energy
C#CC#CC(Cl)[SiH2]O,0
ClC1C=C=C=CO[SiH2]1,25
C=C=C=C1[C@@H](Cl)[Si@H]1O,46
C=C=C=C1[C@@H](Cl)[Si@@H]1O,50

---

isomer,energy
C/C(N)=C\SCNC=O,0
C=C(N)[C@@H]1SCN[C@@H]1O,29
C/C(N)=C\SC/N=C/O,48
C=C(N)C(C=O)SCN,72

---

isomer,energy
CNC(=S)C=C=S,0
CC(=C=S)C(=N)S,19
C/N=C(\S)C=C=S,49
CNC(S)=C=C=S,67
CNC(=S)C#CS,67
CSC#CC(=N)S,94
C[NH2+]C(=S)C#C[S-],132

---

isomer,energy
NC[C@@H]1C=COC[C@@H]1F,0
NC[C@H]1C=C[C@@H](F)CO1,9
C=C(F)C(CN)CC=O,11